Addition, calculated (gas phase, electronic energies; relative to separate molecules; closed-shell steps only)

barrier, reaction energy in kcal/mol
- COC(=O)/C=C\C#N.c1cc[nH]c1 → COC(=O)C(C=C=N)n1cccc1: 57.5 ± 0.9, 7.2 ± 0.9
- C#N.N#C/C=C/CCO → N#CC(C=C=N)CCO: 60.0 ± 0.6, -1.4 ± 0.6
- CP(C)/C=C/C#N.c1ccoc1 → CP(C)CC=C=Nc1ccco1: 83.4 ± 0.9, 4.2 ± 0.8
- CC/C=C\C#N.c1cc[nH]c1 → C/C=C/[C@@H](C#N)[C@H]1C=CNC1: 41.7 ± 0.8, 2.2 ± 0.8
- C=P.N#C/C=C/C(F)(F)F → CPN=C=C=CC(F)(F)F: 31.6 ± 0.7, 2.7 ± 0.7
- BO.N#C/C=C\F → OB/N=C/C=C\F: 22.8 ± 0.5, -32.4 ± 0.5
- C/C=C\C#N.C=CC(=C)OC → C=CC(CN=C=C=CC)OC: 65.7 ± 0.8, 29.7 ± 0.8
- Cl.N#C/C=C/CF → N#CC(Cl)CCF: 50.9 ± 0.5, -13.7 ± 0.5
- BNC(=C)C.Brc1ccoc1 → C=C(C)NBC1COC=C1Br: 32.2 ± 0.8, -14.9 ± 0.8
- N#C/C=C/[N+](=O)[O-].O → N#CC(O)/C=[N+](/[O-])O: 33.1 ± 0.6, 2.5 ± 0.6
- F.N#C/C=C\CF → N#CCC(F)CF: 48.2 ± 0.5, -13.8 ± 0.5
- C=CO.CS/C=C/C#N → CSC(CC#N)CC=O: 29.1 ± 0.6, -29.7 ± 0.6
- N#C/C=C\c1ccccc1.O → N#C/C=C\C1=CC(O)CC=C1: 73.7 ± 0.8, 21.1 ± 0.8
- C/C=C\C#N.C=CN(C)C → C=CC(C#N)CCN(C)C: 40.6 ± 0.7, -14.2 ± 0.7
- CS.N#C/C=C\CCl → CSN=C=CCCCl: 45.3 ± 2.1, 10.5 ± 0.6
- N#C/C=C\C1CC1.P → N=C(P)/C=C\C1CC1: 54.2 ± 0.6, -2.7 ± 0.6
- CP(C)/C=C/C#N.CS → CSC(=N)/C=C/P(C)C: 49.7 ± 0.6, -9.9 ± 0.6
- CC(=O)O.N#C/C=C/C#N → C=C(O)OC(C#N)CC#N: 52.1 ± 0.7, 17.9 ± 0.7
- CN.N#C/C=C\Cl → CNC(Cl)CC#N: 36.9 ± 0.5, -27.1 ± 0.5
- C=CC=C.N#C/C=C\S → C/C=C\CS/C=C\C#N: 32.2 ± 0.6, -20.7 ± 0.6
- CS(=O)/C=C\C#N.F → C[S+](O)[CH-]C(F)C#N: 22.7 ± 0.6, 12.0 ± 0.6
- F.N#C/C=C/C=O → N#C/C=C/C(O)F: 36.2 ± 0.5, -8.8 ± 0.5
- Br.COc1ccc(/C=C\C#N)cc1 → COc1ccc(C(Br)CC#N)cc1: 28.4 ± 1.0, -15.5 ± 0.9
- BO.CS/C=C\C#N → BOC(=N)/C=C\SC: 51.9 ± 0.6, -3.1 ± 0.6
- N#C/C=C/O.Nc1ccccc1 → N#C[C@@H](C=O)[C@H]1C=CC=C[C@@H]1N: 52.0 ± 0.9, 12.1 ± 0.8